Calculated reactions (electronic energies, gas phase; reactants and products apart; closed-shell steps only; from a machine-learned potential)

CN(N)[C@H:1]1[CH2:2][C@H:3](N)[O:4]1>>CN(N)[CH:1]=[O:4].N[CH:3]=[CH2:2]
broken C1–C2, C3–O4
barrier 1.66 ± 0.02 eV   reaction energy -0.14 ± 0.02 eV

CN(N)[C@H:1]1[CH2:2][C@H:3](N)[O:4]1>>CN(N)[CH:1]=[CH2:2].N[CH:3]=[O:4]
broken C1–O4, C2–C3
barrier 1.66 ± 0.02 eV   reaction energy -0.13 ± 0.02 eV

CN(N)[C@H]1C[C@H:1]([NH2:2])[O:3]1>>CN(N)C(C[CH:1]=[NH:2])[OH:3]
broken C1–O3, N2–H4; formed O3–H4
barrier 2.46 ± 0.02 eV   reaction energy -0.29 ± 0.02 eV

C[N:1](N)[C@@H:2]1O[C@@H](N)[CH2:3]1>>C[NH:1]N.NC1O[CH:2]=[CH:3]1
broken N1–C2, C3–H4; formed N1–H4
barrier 3.26 ± 0.02 eV   reaction energy 1.49 ± 0.02 eV

C1OC[c:1]2nc1s[n:2]2.C[CH:4](O)C(Cl)=[CH2:3]>>C/[C:4](O)=C(/Cl)[CH2:3][N:2]1SC2=N[CH:1]1COC2
broken C4–H5; formed C1–H5, N2–C3
barrier 0.62 ± 0.10 eV   reaction energy -2.39 ± 0.04 eV

CC(CF)(CC[NH2:3])/[C:2](S)=[CH:1]/C>>C[C@]1(CF)CC[NH:3][C@H:1](C)[C@H:2]1S
broken N3–H4; formed C1–N3, C2–H4
barrier 2.22 ± 0.03 eV   reaction energy -0.72 ± 0.03 eV

CC(CF)(CCN)/[C:2](=[CH:1]/C)[SH:3]>>C[C@](CF)(CCN)[C@@H:2]1[C@@H:1](C)[S:3]1
broken S3–H4; formed C1–S3, C2–H4
barrier 2.23 ± 0.09 eV   reaction energy -0.23 ± 0.03 eV

CC(CF)(CC[NH2:3])/[C:2](S)=[CH:1]/C>>C[C@]1(CF)CC[NH:3][C@:2]1(S)[CH2:1]C
broken N3–H4; formed C1–H4, C2–N3
barrier 2.58 ± 0.03 eV   reaction energy -0.53 ± 0.03 eV

C[CH:1]1NCCN=[C:2]1[Cl:3]>>C[C:1]1([Cl:3])NCCN=[CH:2]1
broken C1–H4, C2–Cl3; formed C1–Cl3, C2–H4
barrier 2.54 ± 0.02 eV   reaction energy -0.12 ± 0.02 eV

C[CH:1]1C(Cl)=N[CH2:4][CH2:3][NH:2]1>>C/[CH:1]=C(\Cl)N=[CH2:4].[NH:2]=[CH2:3]
broken C1–N2, C3–C4
barrier 2.72 ± 0.03 eV   reaction energy 1.67 ± 0.02 eV

CC1C(Cl)=N[CH2:2]C[NH:1]1>>CC1[C-](Cl)N=[CH:2]C[NH2+:1]1
broken C2–H3; formed N1–H3
barrier 3.00 ± 0.02 eV   reaction energy 2.47 ± 0.03 eV

CC1[NH:1][CH2:2][CH2:3]N=[C:4]1Cl>>C[C@@H]([N:1]=[CH2:2])[C@H:4](Cl)N=[CH2:3]
broken N1–H5, C2–C3; formed C4–H5
barrier 3.72 ± 0.03 eV   reaction energy 0.95 ± 0.02 eV

CC1C(Cl)=N[CH2:3][CH2:2][NH:1]1>>CC(/C(Cl)=N\[CH3:3])[N:1]=[CH2:2]
broken N1–H4, C2–C3; formed C3–H4
barrier 4.82 ± 0.02 eV   reaction energy 0.92 ± 0.02 eV